Isomers by computed energy, eV (gas phase, electronic energies; best shapes found; ±0.02 eV)

| isomer | energy |
|---|---|
| CC([SiH3])(C=O)CCl | 0.00 |
| CCC([SiH3])(Cl)C=O | 0.01 |
| CCC([SiH2-])(Cl)C=[OH+] | 1.66 |

| isomer | energy |
|---|---|
| C/C=C(\C=N)CC(C)=N | 0.00 |
| C=C/C(=C\N)CC(C)=N | 0.10 |
| CC1=[NH+]C(C)/C(=C/[NH-])C1 | 1.65 |
| C[C@@H]1N[C@@]2(C)CC1=CN2 | 1.98 |

| isomer | energy |
|---|---|
| CC(CNS)NC=O | 0.00 |
| CC(N)CN(S)C=O | 0.04 |
| C[C@@H]1CN(S)[C@H](O)N1 | 0.28 |
| CC(CNS)/N=C/O | 0.48 |
| CC(CNS)/N=C\O | 0.51 |
| C=CCN(S)C(N)O | 0.88 |

| isomer | energy |
|---|---|
| CC[C@@H](Cl)O[C@@H]1SCC1=O | 0.00 |
| CC[C@@H](Cl)O[C][C@@]1(O)CS1 | 2.12 |
| CCC(Cl)OC1[S+]2[CH-]C12O | 2.70 |